[1,5] hydrogen shift, calculated reaction energy (gas phase, no zero-point energy; closed-shell steps only; machine-learned potential)

reaction energy in kcal/mol
- CCC1(Cl)C(=O)/C1=C\O → CCC1(Cl)C(O)=C1C=O: 1.4 ± 0.6
- CS(=O)/C=C\CC=O → C[S+](O)/C=C\C=C/[O-]: 10.4 ± 0.6
- CC(C)(C)/C(S)=C/C=C/O → CC(C)(C)C(=S)/C=C\CO: 3.6 ± 0.7
- O=CC/C=C\c1cccs1 → O=C/C=C/C=C1\CC=CS1: 11.0 ± 0.7
- N=NC1(Br)CCC(=O)C1 → [NH2+]=NC1(Br)CC=C([O-])C1: 44.3 ± 2.1
- C=C(C)C(=C=CC)CF → CC#CC(CF)=C(C)C: -1.8 ± 0.6
- CCCC#CC(C)=O → CCC=C=C=C(C)O: 16.5 ± 0.3
- CS(=O)C(C=O)/C=C/C=O → CS(=O)/C(C=O)=C/C=C\O: -0.8 ± 0.7
- CC1C=C(N=O)C1=S → CC1=CC(N=O)=C1S: 21.5 ± 2.1
- COCOCc1ccco1 → COCO/C=C1\C=CCO1: 17.0 ± 0.4